Halogen transfer: 5 computed examples (gas phase, electronic energies; relative to the pair in contact; products in contact; ±0.8 kcal/mol)

(reaction energy, barrier; kcal/mol)
C=[O+]C.FC(F)(F)c1ccccc1 | COCF.F[C+](F)c1ccccc1 | +5.0 | 14.5
C=[O+]C.FCc1ccccc1 | COCF.[CH2+]c1ccccc1 | +0.8 | 7.4
C=[NH2+].FCc1ccccc1 | NCF.[CH2+]c1ccccc1 | +22.8 | 25.7
C=[O+]C.FC(F)c1ccccc1 | COCF.F[CH+]c1ccccc1 | +3.6 | 11.4
C=[O+]C.FC(F)(F)Oc1ccccc1 | COCF.FC(F)=[O+]c1ccccc1 | +14.0 | 19.7